Calculated reactions, lowest barriers found (gas phase, electronic energies; reactants and products apart; closed-shell steps only; from a machine-learned potential)

reaction, barrier, reaction energy (kcal/mol)
CCC1(C)CNNC1=O -> CCC1(C)CNN=C1O | 53.3 ± 0.6 | 7.7 ± 0.6
CCC1(C)CNNC1=O -> CC[C@]1(C)CN2N[C@]21O | 92.3 ± 0.6 | 45.8 ± 0.6
CCC1(C)CNNC1=O -> CCC(C)(C=O)CN=N | 94.8 ± 0.7 | 28.2 ± 0.6
CCC1(C)CNNC1=O -> C=NNC(=O)C(C)CC | 111.6 ± 0.6 | 9.3 ± 0.6
C=C(F)C1CN=C1CO -> C=N/C(=C/C(=C)F)CO | 33.0 ± 0.6 | -1.9 ± 0.6
C=C(F)C1CN=C1CO -> C[C@]1(F)OCC2=NC[C@H]21 | 63.3 ± 0.6 | -3.4 ± 0.6
C=C(F)C1CN=C1CO -> C#CC1CN=C1CO.F | 77.6 ± 0.6 | 27.6 ± 0.6
C=C(F)C1CN=C1CO -> C=C(F)C1C=NC1.C=O | 101.3 ± 0.7 | 25.2 ± 0.6
FCC=C=S.O=c1oc2nn1NCN2 -> O=C1OC2(/C([S-])=C\CF)N=[N+]1NCN2 | 13.7 ± 1.1 | -27.0 ± 2.2
C=C(C)C1(C(C)(O)S)CC1 -> C=C(C)C1(C(C)=O)CC1.S | 39.9 ± 0.7 | 4.3 ± 0.7
C=C(C)C1(C(C)(O)S)CC1 -> C=C(C)C1(C(C)=S)CC1.O | 42.0 ± 0.7 | 7.6 ± 0.7
C=C(C)C1(C(C)(O)S)CC1 -> CC1(C)SC(C)(O)C12CC2 | 47.4 ± 2.1 | -10.0 ± 0.7
C=C(C)C1(C(C)(O)S)CC1 -> CC(=O)S.CC(C)=C1CC1 | 48.6 ± 0.7 | 13.5 ± 0.7
C=C(C)C1(C(C)(O)S)CC1 -> C=C(C)C1(C(=C)S)CC1.O | 67.5 ± 0.7 | 12.4 ± 0.7
C=C(C)C1(C(C)(O)S)CC1 -> C=C(C)C1CC1.CC(O)=S | 67.7 ± 0.7 | 7.1 ± 0.7
CSC(F)(CN)CC=O -> CS/C(=C/N)CC=O.F | 53.0 ± 0.6 | 6.0 ± 0.6
CSC(F)(CN)CC=O -> CS/C(=C\N)CC=O.F | 53.1 ± 0.6 | 6.4 ± 0.6
CSC(F)(CN)CC=O -> CS[C@]1(F)CN[C@@H](O)C1 | 53.9 ± 0.7 | -4.9 ± 0.6
CSC(F)(CN)CC=O -> CSC(F)(/C=C/O)CN | 68.2 ± 0.6 | 7.3 ± 0.6
CSC(F)(CN)CC=O -> CSC(C)(F)CNC=O | 72.8 ± 0.6 | -15.9 ± 0.6
CSC(F)(CN)CC=O -> CS[C@H](O)C[C@@]1(F)CN1 | 76.5 ± 0.6 | 17.6 ± 0.6
CSC(F)(CN)CC=O -> NC[C@]1(F)C[C@H](O)CS1 | 78.6 ± 0.6 | -16.0 ± 0.6
CSC(F)(CN)CC=O -> CF.NCC(=S)CC=O | 88.3 ± 0.7 | 23.7 ± 0.6
COC(C)N=C(C)C -> C/C=N/C(C)C.C=O | 47.6 ± 0.6 | 13.9 ± 0.6
COC(C)N=C(C)C -> C=C(C)/N=C/C.CO | 53.5 ± 0.6 | 18.8 ± 0.6
COC(C)N=C(C)C -> C=C(C)/N=C\C.CO | 56.3 ± 0.6 | 21.2 ± 0.6
COC(C)N=C(C)C -> C=C(C)NC(C)OC | 65.2 ± 0.6 | 2.7 ± 0.6
COC(C)N=C(C)C -> CC1NC(C)(C)CO1 | 94.9 ± 0.6 | -14.5 ± 0.6